Calculated reactions, lowest barriers found (electronic energies, gas phase; relative to the pair in contact; products in contact; from a machine-learned potential, ±0.8 kcal/mol)

# C=[N+]([O-])[O-].COCCC(=O)F

| product | barrier (kcal/mol) | reaction energy (kcal/mol) | kind |
|---|---|---|---|
| COCCC([O-])(F)OCN=O | 27.4 | -13.2 |  |
| C=[N+]([O-])OCCOC.[C-]#[O+].[F-] | 62.1 | 26.3 | loss of fluoride |

---

# C=N.CC(=O)C[NH3+]

| product | barrier (kcal/mol) | reaction energy (kcal/mol) | kind |
|---|---|---|---|
| CC(=O)C[NH2+]CN | 18.9 | -7.6 | addition |